Substituent effects on [R]C=C=O with nitric acid ([3+2] cycloaddition), computed (gas phase, electronic energies; relative to separate molecules; lowest routes found)

R = 4-nitrophenyl: O=C=Cc1ccc([N+](=O)[O-])cc1.O=[N+]([O-])O → O=C1ON(O)OC1c1ccc([N+](=O)[O-])cc1

R,barrier / kcal/mol,reaction energy / kcal/mol
trifluoromethyl,39.6 ± 0.8,-18.5 ± 0.8
H,36.5 ± 0.5,-21.1 ± 0.6
propargyl,34.2 ± 0.7,-25.9 ± 0.7
hydroxy,27.0 ± 0.6,-38.9 ± 0.6
4-nitrophenyl,34.8 ± 1.1,-19.7 ± 1.1